Calculated barriers (gas phase, electronic energies; relative to separate molecules; closed-shell steps only)

product, barrier (kcal/mol)

**C=C(NCC)C(C)(O)SC**
C=C(NCC)C(C)=O.CS	45.4 ± 0.7  (loss of methanethiol)
C=C(O)C(=C)NCC.CS	57.6 ± 0.7  (loss of methanethiol)
C=C(NCC)C(=C)SC.O	72.1 ± 0.7  (loss of water)
C.C=C(NCC)C(=O)SC	85.8 ± 0.7  (loss of methane)
C.C=NC(=C)C(C)(O)SC	90.3 ± 2.1  (loss of methane)

**S=C=C1CC1CCl**
SC#CC/C=C\Cl	39.1 ± 0.5
SC#CC/C=C/Cl	42.8 ± 0.5
S=C1C/C1=C/CCl	46.2 ± 2.1  ([1,3] shift of a group)
S=C(Cl)[C@]12C[C@H]1C2	51.5 ± 0.5
S=C=CC/C=C/Cl	63.3 ± 2.1

**C=C(S)C(N)=O.C=C=C=CCCl**
CC(=C=CCCl)CC(=S)C(N)=O	22.1 ± 2.2  (addition)
C=C=C(/C=C/Cl)C(C)(S)C(N)=O	31.9 ± 0.9  (addition)
C=C(S)[C@@]1(N)OCC#C[C@H]1CCl	38.6 ± 0.9  ([4+2] cycloaddition)

**CNC(C)(N)CC(=O)F**
CNC1(C)CC(=O)N1.F	37.1 ± 0.6  (loss of hydrogen fluoride)
CC(=N)CC(=O)F.CN	53.8 ± 0.6  (loss of methylamine)
CN/C(C)=C/C(=O)F.N	53.8 ± 0.6  (loss of ammonia)
C/N=C(\C)CC(=O)F.N	58.2 ± 0.6  (loss of ammonia)
CNC(C)(N)C=C=O.F	63.8 ± 0.6  (loss of hydrogen fluoride)
C=C(N)CC(=O)F.CN	67.7 ± 0.6  (loss of methylamine)
C.CNC(=N)CC(=O)F	87.2 ± 0.6  (loss of methane)

**CC1=C=C(C=S)OC(C)C1**
C=C(C)C#CC=S.CC=O	40.4 ± 0.7  (retro-[4+2] cycloaddition)
C=CC.CC#CC(=O)C=S	41.1 ± 0.7  (retro-[4+2] cycloaddition)
CC(=O)CC(C)C#CC=S	46.0 ± 0.7
C/C(C#CC=S)=C/C(C)O	62.8 ± 0.7
C=CC/C(C)=C\C(=O)C=S	78.0 ± 0.8

**C#C/C(O)=C/C.CC(CS)SCl**
C=C=C(O)[C@@H](C)SC[C@H](C)SCl	37.0 ± 0.9  (addition)
C#C[C@@](O)(CC)SC[C@@H](C)SCl	40.3 ± 0.8  (addition)
C[C@@H](CS)S[C@H](C)C(O)=C=CCl	55.6 ± 2.2

**C/C(Br)=N/OC1CC1**
C=CCC(C)(Br)N=O	69.4 ± 0.6
C=C(Br)NOC1CC1	70.2 ± 0.6  ([1,3] hydrogen shift)
C1=CC1.CC(Br)N=O	77.6 ± 0.6

**C/C=C(\C)C(C)CSN**
CC[C@@]1(C)NSC[C@H]1C	77.5 ± 0.7

**CC1=CBN(C)C1**
C=[N+]1[BH2-]C=C(C)C1	62.1 ± 0.5  ([1,3] hydrogen shift)
C.CC1=CBN=C1	124.3 ± 2.1  (loss of methane)

**C[C@@H](CO)CN[C@@H](C)F**
C/C=N/CC(C)CO.F	42.3 ± 0.6  (loss of hydrogen fluoride)
C=CNCC(C)CO.F	42.4 ± 0.6  (loss of hydrogen fluoride)
C/C=N\CC(C)CO.F	42.5 ± 0.7  (loss of hydrogen fluoride)
C=C(C)CNC(C)F.O	76.5 ± 0.6  (loss of water)
C=O.CCCNC(C)F	94.5 ± 0.7  (loss of formaldehyde)

**O=C1ONSCC1=C=S**
N=[S+]CC(=C=S)C(=O)[O-]	32.5 ± 2.1  (ring opening)

**OC1=CONCO1**
C=N.O=CC(=O)O	18.9 ± 0.5  (retro-[4+2] cycloaddition)
C=NOCC(=O)O	33.7 ± 0.5
O=C1CONCO1	52.1 ± 0.5  ([1,3] hydrogen shift)